Isomers, calculated energies in kJ/mol (electronic energies, gas phase; best shapes found; from a machine-learned potential, ±3 kJ/mol)

CCOC(=O)C#CCN < CCOC(=O)/C=C1\CN1 < CCOC(O)=C=C=CN
0, 4, 118

C=C(NC)C1OCPO1 < C/N=C(/C)C1OCPO1 < CNC1(C=O)CPCO1 < C=POC(O)C(=C)NC < CN/C(C)=C/OPC=O
0, 7, 8, 17, 39

C[C@H]1C[C@@H](F)N[C@H](O)C1=O < C[C@@H](C[C@H](N)F)C(=O)C=O < CC1=C(O)[C@@H](O)N[C@H](F)C1 < C[C@H]1C[C@@H](F)N2[C@H](O)[C@]12O
0, 37, 41, 126

C[C@H]1CC[C@H](C)C(=N)C1 < CC1=CC[C@H](C)[C@@H](N)C1 < CC1(C)CCC(C=N)C1 < C=C(C)CCC(C)C=N < CC1(C)CCC1(C)C=N
0, 26, 38, 103, 110